Calculated reactions, lowest barriers found (gas phase, no zero-point energy; reactants and products apart; closed-shell steps only)

reactant: COC(=O)OCN.O=CO
product: COC(O)(OC=O)OCN
barrier: 21.9 ± 0.7 kcal/mol
reaction energy: +10.6 ± 0.7 kcal/mol

reactant: COC(=O)OCN.O=CO
product: COC(=O)OCNC=O.O
barrier: 47.6 ± 0.7 kcal/mol
reaction energy: +3.2 ± 0.7 kcal/mol

* * *

reactant: C#[N+][O-].COC(=O)OC
product: COC1(OC)OC=NO1
barrier: 26.2 ± 0.6 kcal/mol
reaction energy: -18.9 ± 0.6 kcal/mol

reactant: C#[N+][O-].COC(=O)OC
product: CO/C=N\OC(=O)OC
barrier: 40.3 ± 0.7 kcal/mol
reaction energy: -20.6 ± 0.6 kcal/mol

* * *

reactant: C#[N+][O-].COC(=O)OCc1ccc(Cl)cc1
product: COC(=O)OCC1=CC=C(Cl)[C@@H]2ON=C[C@H]12
barrier: 21.0 ± 1.1 kcal/mol
reaction energy: -12.4 ± 1.1 kcal/mol

reactant: C#[N+][O-].COC(=O)OCc1ccc(Cl)cc1
product: COC(=O)O.[C-]#[N+]OC1C=C(Cl)C=CC1=C
barrier: 49.4 ± 1.1 kcal/mol
reaction energy: +39.4 ± 1.1 kcal/mol

* * *

reactant: C#[N+][O-].COCOC(=O)OC
product: CO/C=N\OC(=O)OCOC
barrier: 38.9 ± 0.8 kcal/mol
reaction energy: -19.3 ± 0.8 kcal/mol

* * *

reactant: C#[N+][O-].COC(=O)OCCl
product: COC1(OCCl)OC=NO1
barrier: 28.7 ± 0.7 kcal/mol
reaction energy: -17.4 ± 0.7 kcal/mol

reactant: C#[N+][O-].COC(=O)OCCl
product: COC(=O)OC/C=N\OCl
barrier: 69.3 ± 0.7 kcal/mol
reaction energy: +10.6 ± 0.7 kcal/mol

reactant: C#[N+][O-].COC(=O)OCCl
product: C#N.COC(=O)[O+]([O-])CCl
barrier: 70.2 ± 0.7 kcal/mol
reaction energy: +70.3 ± 0.7 kcal/mol

* * *

reactant: C#[N+][O-].COC(=O)OCSC
product: C#N.COC(=O)OC(O)SC
barrier: 67.7 ± 0.8 kcal/mol
reaction energy: -53.7 ± 0.8 kcal/mol

reactant: C#[N+][O-].COC(=O)OCSC
product: C#N.COC(=O)OCS(C)=O
barrier: 92.8 ± 2.2 kcal/mol
reaction energy: -33.3 ± 0.8 kcal/mol

* * *

reactant: C#[N+][O-].COC(=O)OCc1cccs1
product: COC(=O)OCc1ccc[s+]1/C=N\[O-]
barrier: 24.6 ± 1.0 kcal/mol
reaction energy: +23.9 ± 1.0 kcal/mol

reactant: C#[N+][O-].COC(=O)OCc1cccs1
product: COC1(OCc2cccs2)OC=NO1
barrier: 27.6 ± 1.0 kcal/mol
reaction energy: -17.6 ± 1.0 kcal/mol

reactant: C#[N+][O-].COC(=O)OCc1cccs1
product: C#N.COC(=O)OCC1=CC=CS1=O
barrier: 52.6 ± 1.0 kcal/mol
reaction energy: -12.5 ± 1.0 kcal/mol

reactant: C#[N+][O-].COC(=O)OCc1cccs1
product: CO/N=C\OC(=O)OCc1cccs1
barrier: 75.7 ± 1.0 kcal/mol
reaction energy: -23.1 ± 1.0 kcal/mol

* * *

reactant: C#CCOC(=O)OC.c1ccoc1
product: COC(=O)OCC1=C[C@@H]2C=C[C@H]1O2
barrier: 25.7 ± 0.5 kcal/mol
reaction energy: -16.0 ± 0.5 kcal/mol

reactant: C#CCOC(=O)OC.c1ccoc1
product: C#C[C@@H](OC(=O)OC)[C@H]1C=CCO1
barrier: 62.4 ± 0.5 kcal/mol
reaction energy: -5.9 ± 0.5 kcal/mol